Reactions found by calculation (gas phase, no zero-point energy; products apart, ions in contact)

reactant: O=C1C[NH:1][C:2]1(F)[SH:3]
product: O=C(C[NH2:1])[C:2](F)=[S:3]
bonds: broken N1–C2, S3–H4; formed N1–H4
barrier: 130 ± 2 kJ/mol
reaction energy: -34 ± 2 kJ/mol

reactant: O=C1CN[C:1]1([F:2])[SH:3]
product: O=C1CN[C:1]1=[S:3].[FH:2]
bonds: broken C1–F2, S3–H4; formed F2–H4
barrier: 133 ± 2 kJ/mol
reaction energy: -5 ± 2 kJ/mol

reactant: O=C1C[NH:1][C:2]1(S)[F:3]
product: O=C1C[N:1]=[C:2]1S.[FH:3]
bonds: broken N1–H4, C2–F3; formed F3–H4
barrier: 189 ± 2 kJ/mol
reaction energy: +31 ± 2 kJ/mol

reactant: FC1([SH:3])NC[C:2]1=[O:1]
product: F[C@@]12NC[C@:2]1([OH:1])[S:3]2
bonds: broken S3–H4; formed O1–H4, C2–S3
barrier: 189 ± 2 kJ/mol
reaction energy: +64 ± 2 kJ/mol

reactant: O=C1C[NH:1][C:2]1(F)[SH:3]
product: O=C1C[N:1]=[C:2]1F.[SH2:3]
bonds: broken N1–H4, C2–S3; formed S3–H4
barrier: 228 ± 2 kJ/mol
reaction energy: +71 ± 2 kJ/mol

reactant: O=[C:1]1[CH2:2][NH:3][C:4]1(F)S
product: O=[C:1]=[C:4](F)S.[CH2:2]=[NH:3]
bonds: broken C1–C2, N3–C4
barrier: 245 ± 2 kJ/mol
reaction energy: +149 ± 2 kJ/mol

reactant: O[CH2:1]/[CH:2]=C1\C=CC=[S+]1
product: [OH+]=[CH:1][CH2:2]c1cccs1
bonds: broken C1–H3; formed C2–H3
barrier: 104 ± 2 kJ/mol
reaction energy: +18 ± 2 kJ/mol

reactant: O[CH2:1]/C=C1/[S+]=CC=[CH:2]1
product: O/[CH:1]=C/C1=[S+]C=C[CH2:2]1
bonds: broken C1–H3; formed C2–H3
barrier: 194 ± 2 kJ/mol
reaction energy: -13 ± 3 kJ/mol

reactant: C1=C/C(=[CH:3]\[CH2:1][OH:2])[S+]=C1
product: C1=CC(=[C:3]=[CH2:1])[S+]=C1.[OH2:2]
bonds: broken C1–O2, C3–H4; formed O2–H4
barrier: 262 ± 2 kJ/mol
reaction energy: +71 ± 2 kJ/mol

reactant: C1=C[CH:3]=[S+]/C1=C/[CH2:1][OH:2]
product: C1=C[CH:3]([OH:2])[S+]=C1C=[CH2:1]
bonds: broken C1–O2; formed O2–C3
barrier: 351 ± 2 kJ/mol
reaction energy: +37 ± 2 kJ/mol

reactant: C[CH:1]1C(P)=[C:2]1N
product: C/[CH:1]=C(/P)[C:2]N
bonds: broken C1–C2
barrier: 157 ± 2 kJ/mol
reaction energy: +22 ± 2 kJ/mol

reactant: C[CH:1]1C(N)=[C:2]1P
product: C/[CH:1]=C(/N)[C:2]#[PH2]
bonds: broken C1–C2
barrier: 196 ± 9 kJ/mol
reaction energy: +108 ± 2 kJ/mol

reactant: CC1C([NH2:1])=C1[PH2:2]
product: CC1C(=[NH:1])C1=[PH:2].[H:3][H:4]
bonds: broken N1–H3, P2–H4; formed H3–H4
barrier: 255 ± 2 kJ/mol
reaction energy: +136 ± 2 kJ/mol

reactant: C[CH:1]1C(P)=[C:2]1[NH2:3]
product: C[CH2:1]C(P)=[C:2]=[NH:3]
bonds: broken C1–C2, N3–H4; formed C1–H4
barrier: 312 ± 2 kJ/mol
reaction energy: -93 ± 2 kJ/mol

reactant: NC1=C([PH2:3])[CH:2]1[CH3:1]
product: NC1=[CH:2]C1=[PH:3].[CH4:1]
bonds: broken C1–C2, P3–H4; formed C1–H4
barrier: 317 ± 2 kJ/mol
reaction energy: +56 ± 2 kJ/mol

reactant: C[CH:1]1C(P)=C1[NH2:2]
product: C[C:1]1=C(P)C1=[NH:2].[H:3][H:4]
bonds: broken C1–H3, N2–H4; formed H3–H4
barrier: 320 ± 2 kJ/mol
reaction energy: +126 ± 2 kJ/mol